Computed reactions and their energies (electronic energies, gas phase; from a machine-learned potential, ±0.6 kcal/mol)

From CC1=CCCC(C=O)=N1

| product | reaction energy (kcal/mol) | kind |
|---|---|---|
| CC1=NC(C=O)CC=C1 | 2.8 | [1,5] hydrogen shift |
| CC1=NC(C=O)=CCC1 | -0.7 | [1,5] hydrogen shift |
| C=C/C(C)=N\C(=C)C=O | 23.7 | ring opening |
| CC1=NC(=C=O)CCC1 | 5.3 | [1,5] hydrogen shift |
| C[C@H]1[C@@H]2CC=C(C=O)N12 | 22.9 |  |